Computed reactions, easiest found (gas phase, no zero-point energy; products apart; closed-shell steps only; ±0.5 kcal/mol)

**NOC/C=N/O**
→ NO/C=C\NO: barrier 59 kcal/mol; reaction energy 12 kcal/mol
→ N#CCON.O: barrier 60 kcal/mol; reaction energy -30 kcal/mol